Calculated reaction path (gas phase, no zero-point energy; machine-learned potential, ±0.6 kcal/mol)

N=C1CC1(N)N=C=C=O → [NH+]#CC/C(N)=N/C#C[O-] (ring opening)

Start (Å)
N -1.844 0.555 1.994
C -0.901 0.778 1.197
C 0.231 1.611 0.855
C -0.149 0.390 -0.040
N -0.753 0.690 -1.290
N 0.718 -0.722 0.159
C 0.867 -1.508 -0.830
C 1.591 -2.639 -1.013
O 2.003 -3.555 -1.600
H -2.368 -0.272 1.712
H 1.136 1.508 1.437
H 0.038 2.573 0.403
H -1.342 -0.073 -1.598
H -0.046 0.830 -2.001

Saddle point (Å), 11.6 kcal/mol above the start
N -1.607 0.227 1.846
C -0.694 0.833 1.338
C 0.331 1.652 0.778
C 0.294 0.593 -0.306
N -0.484 0.822 -1.428
N 0.738 -0.598 0.075
C 0.467 -1.620 -0.730
C 0.714 -2.902 -0.661
O 0.794 -4.057 -0.865
H -1.852 -0.693 1.466
H 1.247 1.650 1.355
H 0.008 2.643 0.475
H -0.540 -0.022 -1.991
H -0.236 1.636 -1.966

Product (Å), +6.8 kcal/mol from the start
N -1.496 0.437 2.204
C -0.937 1.371 1.653
C 0.242 1.547 0.699
C 0.164 0.472 -0.313
N -0.432 0.738 -1.487
N 0.510 -0.743 0.064
C 0.508 -1.679 -0.889
C 0.693 -2.975 -0.921
O 0.832 -4.091 -1.258
H -1.201 -0.527 2.013
H 1.137 1.422 1.304
H 0.231 2.542 0.262
H -0.493 -0.022 -2.150
H -0.579 1.679 -1.795

Bond lengths, start to saddle to product (Å; atoms in order): C2–C4 1.50, 1.93, 2.43


C/C=C(\O)C(N)(O)NC → C/C=C(\O)C(=N)NC.O (loss of water)

Start (Å)
C 2.428 1.120 1.212
C 0.992 0.708 1.123
C 0.505 -0.218 0.301
O 1.259 -0.957 -0.582
C -0.970 -0.588 0.203
N -1.635 -0.315 1.447
O -1.062 -1.992 -0.057
N -1.633 0.202 -0.813
C -0.983 0.239 -2.117
H 2.896 0.746 2.123
H 2.510 2.207 1.230
H 3.030 0.777 0.369
H 0.274 1.183 1.773
H 2.187 -0.757 -0.444
H -1.583 -1.133 2.037
H -2.606 -0.093 1.279
H -0.284 -2.252 -0.561
H -2.554 -0.206 -0.925
H -0.743 -0.749 -2.522
H -0.063 0.816 -2.050
H -1.647 0.746 -2.812

Saddle point (Å), 40.1 kcal/mol above the start
C 2.495 0.942 1.353
C 1.029 0.728 1.169
C 0.462 0.062 0.155
O 1.119 -0.480 -0.909
C -1.003 -0.086 0.094
N -1.663 -0.137 1.269
O -0.797 -2.253 0.706
N -1.658 0.077 -1.047
C -1.085 0.302 -2.364
H 2.837 0.469 2.274
H 2.725 2.005 1.428
H 3.100 0.541 0.540
H 0.358 1.105 1.925
H 2.061 -0.456 -0.725
H -1.331 -1.107 1.606
H -2.667 -0.113 1.149
H -0.199 -3.003 0.706
H -2.619 -0.219 -1.025
H -0.690 -0.619 -2.785
H -0.287 1.033 -2.299
H -1.871 0.694 -3.002

Product (Å), -2.0 kcal/mol from the start
C 2.608 0.049 0.827
C 1.121 0.157 0.751
C 0.364 -0.203 -0.288
O 0.821 -0.692 -1.484
C -1.118 -0.134 -0.237
N -1.707 -0.519 0.842
O -0.238 -1.371 3.184
N -1.748 0.304 -1.365
C -1.135 1.104 -2.413
H 2.889 -0.741 1.525
H 3.046 0.977 1.194
H 3.082 -0.172 -0.131
H 0.596 0.495 1.632
H 1.780 -0.736 -1.448
H -0.784 -1.162 2.404
H -2.713 -0.375 0.778
H -0.844 -1.772 3.806
H -2.750 0.306 -1.322
H -0.739 0.487 -3.216
H -0.326 1.708 -2.008
H -1.889 1.776 -2.815

Changing bonds at start, saddle and product (Å; atoms numbered as listed): C5–O7 1.43, 2.26, 3.74; N6–H15 1.01, 1.08, 1.93; O7–H15 2.32, 1.55, 0.97